Isomers, calculated energies in kcal/mol (gas phase, no zero-point energy; best shapes found; machine-learned potential, ±0.6 kcal/mol)

C=C=C=C(N)/C=C(\Cl)CC < CC#CC(N)=C=C(Cl)CC < CC#C/C([NH3+])=[C-]/C(Cl)=C\C
0.0, 7.2, 54.3

CO[SiH2]C1CC1 < COC1([SiH3])CC1 < CCC(=[SiH2])OC
0.0, 41.9, 49.3

C[C@@H]1[C@H](O)CN(O)[C@@H]1N < CCC(N)N(O)CC=O < C[C@H](C=O)[C@@H](N)N(C)O < C[C@@H](C=N)[C@H](O)CNO < C[C@H]([C@@H](C)O)[C@@H](N)N=O
0.0, 10.1, 10.7, 12.8, 17.0

CCC1=NC(C)CC1 < C/C=C1\CCC(C)N1 < CC=C=NC(C)CC
0.0, 7.7, 28.8